Computed reactions, easiest found (electronic energies, gas phase; products apart; closed-shell steps only; from a machine-learned potential)

C#C[C@@]1(N)S[C@H](O)[C@H](N)C1=C
1. C#CC(=N)C(=C)[C@@H](N)[C@@H](O)S; ΔE = 24 ± 3 kJ/mol, barrier 194 ± 9 kJ/mol
2. C#C[C@@](N)(S)C(=C)[C@@H](N)C=O; ΔE = 55 ± 3 kJ/mol, barrier 235 ± 3 kJ/mol
3. C#C[C@@H](N)[C@@H](O)SC(N)=C=C; ΔE = 134 ± 3 kJ/mol, barrier 280 ± 3 kJ/mol
4. C=C1N[C@@]12S[C@H](O)[C@H](N)C2=C; ΔE = 8 ± 3 kJ/mol, barrier 385 ± 3 kJ/mol

---

COC1(O)C=C1C
1. C=C(C)C(=O)OC; ΔE = -235 ± 1 kJ/mol, barrier 117 ± 1 kJ/mol
2. C/C=C/C(=O)OC; ΔE = -238 ± 1 kJ/mol, barrier 120 ± 1 kJ/mol
3. CC1=CC1=O.CO; ΔE = 24 ± 1 kJ/mol, barrier 171 ± 1 kJ/mol  (loss of methanol)
4. C=O.CC1=C(O)C1; ΔE = 84 ± 1 kJ/mol, barrier 201 ± 1 kJ/mol  (loss of formaldehyde)
5. C=O.CC1C=C1O; ΔE = 93 ± 1 kJ/mol, barrier 212 ± 1 kJ/mol  (loss of formaldehyde)
6. COC1=CC1(C)O; ΔE = 20 ± 1 kJ/mol, barrier 225 ± 1 kJ/mol  ([1,3] shift of a group)

---

C=C1C(=S)CC1SN
1. C=C1C(S)=CC1SN; ΔE = 23 ± 2 kJ/mol, barrier 257 ± 2 kJ/mol
2. CC1=C2CC1SNS2; ΔE = 173 ± 2 kJ/mol, barrier 303 ± 3 kJ/mol